Easiest reactions found, calculated (electronic energies, gas phase; relative to separate molecules; from a machine-learned potential)

CC(=O)OC[Si](C)(C)Cl.NO
- CC(O)(ON)OC[Si](C)(C)Cl: activation energy 163 ± 3 kJ/mol, ΔE = -3 ± 3 kJ/mol

C[Si](C)(Cl)CC#N.c1c[nH]cn1
- C[Si](C)(Cl)CC1=N[C@@H]2C=N[C@H]1N2: activation energy 166 ± 4 kJ/mol, ΔE = 95 ± 4 kJ/mol
- C[Si](C)(Cl)CC(=N)C1C=NC=N1: activation energy 193 ± 4 kJ/mol, ΔE = 46 ± 4 kJ/mol
- C[Si](C)(Cl)CC(=N)n1ccnc1: activation energy 237 ± 4 kJ/mol, ΔE = -25 ± 4 kJ/mol
- C[Si@@](Cl)(CC#N)C[C@@H]1N=CCN1: activation energy 287 ± 4 kJ/mol, ΔE = 22 ± 4 kJ/mol
- C[Si](C)(Cl)CC(=N)c1cnc[nH]1: activation energy 376 ± 4 kJ/mol, ΔE = -58 ± 4 kJ/mol
- C[Si@@](Cl)(CC#N)C[C@@H]1CN=CN1: activation energy 378 ± 4 kJ/mol, ΔE = 4 ± 4 kJ/mol

C=CC(=C)C.C[Si](C)(Cl)CCCl
- C/C=C(/C)CC(CCl)[Si](C)(C)Cl: activation energy 223 ± 9 kJ/mol, ΔE = -87 ± 4 kJ/mol
- C/C=C(/C)CC[Si](C)(Cl)CCCl: activation energy 242 ± 9 kJ/mol, ΔE = -74 ± 4 kJ/mol
- C=CC(C)(C)C(CCl)[Si](C)(C)Cl: activation energy 354 ± 4 kJ/mol, ΔE = -58 ± 4 kJ/mol
- C=C(C)CCC(Cl)C[Si](C)(C)Cl: activation energy 368 ± 4 kJ/mol, ΔE = -92 ± 4 kJ/mol

C=CC(=C)C.CC(=O)C[Si](C)(C)Cl
- C=C=C(C)CC(C)(O)C[Si](C)(C)Cl: activation energy 207 ± 4 kJ/mol, ΔE = 29 ± 4 kJ/mol
- C=CC(C)CO/C(C)=C\[Si](C)(C)Cl: activation energy 207 ± 4 kJ/mol, ΔE = 12 ± 4 kJ/mol